Calculated reactions, lowest barriers found (gas phase, no zero-point energy; products apart; closed-shell steps only; machine-learned potential, ±0.6 kcal/mol)

From C=C1CCNCC1F

| product | barrier (kcal/mol) | reaction energy (kcal/mol) |
|---|---|---|
| C=NCC(F)C(=C)C | 58.9 | 16.5 |
| C=C1C=CNCC1.F | 62.6 | 4.0 |
| FCC1=CCNCC1 | 70.2 | 2.5 |
| C=C1[CH-]C[NH2+]CC1F | 70.9 | 62.0 |
| C=CC(=C)C(F)CN | 72.4 | 12.8 |
| C=NCCC(=C)CF | 112.6 | 19.9 |
| F[C@@H]1CN2CC[C@H]1C2 | 148.0 | -1.2 |